Loss of carbon monoxide: 8 computed examples (gas phase, electronic energies; closed-shell steps only; ±0.6 kcal/mol)

(barrier; kcal/mol)
CSCSC(=O)Br | CSCSBr.[C-]#[O+] | 58
C=NC(=O)C(C)(C=O)CC | C=N/C(O)=C(\C)CC.[C-]#[O+] | 45
O=C1C=CCOC1=O | O=C1C=CCO1.[C-]#[O+] | 53
C=COc1occc1C(=O)F | C=COc1occc1F.[C-]#[O+] | 89
CCC(Cl)/C(C)=N/C=O | CCC(Cl)C(C)=N.[C-]#[O+] | 78
C#CC#COC=O | C#CC#CO.[C-]#[O+] | 50
CC(C)(O)[SiH2]C(=O)O | CC(C)(O)[SiH2]O.[C-]#[O+] | 33
C[C@H]1C(=O)[C@@H]2NS[C@H]1O2 | CCC1OC=NS1.[C-]#[O+] | 89